Calculated reaction energies (gas phase, electronic energies; relative to separate molecules; machine-learned potential, ±0.6 kcal/mol)

reaction, reaction energy (kcal/mol)
C#C/C=C\C#N.C=P>>N#CC1C=C=CPC1  -26.3
C#C/C=C\C#N.C=P>>N#CC1C=C=CCP1  -26.1
C#C/C=C\C#N.C=P>>C#CC1C=C=NPC1  -0.7
C#C/C=C\C#N.C=P>>C=PC=C=CCC#N  -30.4
C#C/C=C\C#N.C=P>>C#CC=C=C=NCP  19.6